Computed reactions, easiest found (electronic energies, gas phase; reactants and products apart; closed-shell steps only; from a machine-learned potential)

NO/C(N)=C(/N)O

| product | reaction energy (eV) | barrier (eV) | kind |
|---|---|---|---|
| N.NC(=O)C(N)=O | -3.29 ± 0.02 | 0.48 ± 0.02 | loss of ammonia |
| NO/C(N)=C(/[NH3+])[O-] | 0.95 ± 0.02 | 1.86 ± 0.02 | [1,3] hydrogen shift |

O=C(Br)[C@@H]1CON[C@H]1S

| product | reaction energy (eV) | barrier (eV) | kind |
|---|---|---|---|
| O=C(Br)[C@@H]1CO[NH2+][C@H]1[S-] | 0.92 ± 0.03 | 1.28 ± 0.03 | [1,3] hydrogen shift |
| O/C(Br)=C/CONC=S | 1.03 ± 0.03 | 1.81 ± 0.03 |  |
| Br.O=C=C1CONC1S | 1.41 ± 0.03 | 2.07 ± 0.03 | loss of hydrogen bromide |
| O=C(Br)C1C=NOC1.S | 0.31 ± 0.03 | 2.18 ± 0.03 | loss of hydrogen sulfide |

C/C(O)=N/CS.CC(=O)C=N

| product | reaction energy (eV) | barrier (eV) | kind |
|---|---|---|---|
| C=C(C=N)OC(C)(O)NCS | 0.21 ± 0.03 | 1.26 ± 0.03 | addition |
| CC(=O)CNC(C)(O)/N=C/S | -0.66 ± 0.03 | 1.47 ± 0.03 | addition |
| C[C@](O)(/N=C\S)[C@](C)(O)C=N | -0.44 ± 0.03 | 1.65 ± 0.03 | addition |

NNCC(O)(Br)C(O)O

| product | reaction energy (eV) | barrier (eV) | kind |
|---|---|---|---|
| Br.NNCC(=O)C(O)O | 0.60 ± 0.03 | 1.50 ± 0.03 | loss of hydrogen bromide |
| NNCC(O)(Br)C=O.O | 0.62 ± 0.03 | 2.05 ± 0.03 | loss of water |
| N.N=CC(O)(Br)C(O)O | -0.38 ± 0.03 | 3.10 ± 0.03 | loss of ammonia |

OC1OCC/C1=C/Br

| product | reaction energy (eV) | barrier (eV) | kind |
|---|---|---|---|
| O=C/C(=C\Br)CCO | 0.16 ± 0.02 | 2.06 ± 0.02 |  |
| BrC[C@@]12CCO[C@@H]1O2 | 0.36 ± 0.02 | 3.04 ± 0.03 |  |
| O=CC/C(=C\O)CBr | -0.16 ± 0.02 | 3.29 ± 0.03 |  |
| O=COCC/C=C/Br | -0.23 ± 0.02 | 3.43 ± 0.02 |  |
| C=C/C(=C/Br)C(O)O | 0.33 ± 0.03 | 3.47 ± 0.03 |  |
| OC1OCCC=C1Br | -0.10 ± 0.02 | 3.77 ± 0.03 |  |

CCC(C)(F)C=N

| product | reaction energy (eV) | barrier (eV) | kind |
|---|---|---|---|
| C/C=C(/C)C=N.F | 0.55 ± 0.02 | 2.65 ± 0.02 | loss of hydrogen fluoride |
| CCC(C)=C=N.F | 0.96 ± 0.02 | 3.12 ± 0.02 | loss of hydrogen fluoride |

CCC#CC1=NOC1

| product | reaction energy (eV) | barrier (eV) | kind |
|---|---|---|---|
| C=O.CCC#CC#N | -1.44 ± 0.02 | 1.73 ± 0.09 | retro-[2+2] cycloaddition |
| CC=C=C=C1CON1 | 0.97 ± 0.02 | 3.09 ± 0.02 | [1,5] hydrogen shift |

C/C=C(\C=O)OC(N)=O

| product | reaction energy (eV) | barrier (eV) | kind |
|---|---|---|---|
| C/C=C1/OC(=O)NC1O | -0.30 ± 0.03 | 2.13 ± 0.03 |  |
| CCC(=O)C=O.N=C=O | 0.51 ± 0.03 | 2.33 ± 0.03 | loss of isocyanic acid |
| C/C=C(/O)C=O.N=C=O | 0.62 ± 0.03 | 2.41 ± 0.03 | loss of isocyanic acid |
| C/C=C\OC(N)=O.[C-]#[O+] | -0.01 ± 0.03 | 3.65 ± 0.03 | loss of carbon monoxide |